Easiest reactions found, calculated (gas phase, no zero-point energy; products apart; closed-shell steps only)

Reactions of CC[C@@H](C)[C@H](C)CS

| product | barrier (kJ/mol) | reaction energy (kJ/mol) | kind |
|---|---|---|---|
| C=C(C)C(C)CC.S | 309 ± 2 | 72 ± 2 | loss of hydrogen sulfide |

---

Reactions of CNC(C)(N(C)N)C(C)(C)[SiH3]

| product | barrier (kJ/mol) | reaction energy (kJ/mol) | kind |
|---|---|---|---|
| C=C(NC)C(C)(C)[SiH3].CNN | 291 ± 3 | 50 ± 3 |  |
| C=N.C[C-]([NH+](C)N)C(C)(C)[SiH3] | 366 ± 3 | 331 ± 3 |  |

---

Reactions of CCN/C(C)=C(/CC)COC

| product | barrier (kJ/mol) | reaction energy (kJ/mol) | kind |
|---|---|---|---|
| C=C(CC)/C(C)=N/CC.CO | 149 ± 3 | 38 ± 3 | loss of methanol |
| C=C.CCC(COC)C(C)=N | 223 ± 3 | 68 ± 3 | loss of ethylene |
| C.C=C(COC)C(=C)NCC | 320 ± 9 | 75 ± 3 | loss of methane |
| C.C=N/C(C)=C(/CC)COC | 368 ± 9 | 77 ± 3 | loss of methane |

---

Reactions of CS[C@@H]1[C@H](C)N1C

| product | barrier (kJ/mol) | reaction energy (kJ/mol) | kind |
|---|---|---|---|
| C=NC(C)CSC | 240 ± 2 | -57 ± 2 |  |
| C/N=C(\C)CSC | 248 ± 9 | -74 ± 2 |  |

---

Reactions of C/C=C(\OCC)C(C)S

| product | barrier (kJ/mol) | reaction energy (kJ/mol) | kind |
|---|---|---|---|
| CCO[C@@]1(CC)S[C@H]1C | 181 ± 3 | -28 ± 3 |  |
| C=C.CCC(=O)C(C)S | 184 ± 3 | 14 ± 3 | loss of ethylene |
| C=C/C(=C/C)OCC.S | 262 ± 9 | 75 ± 3 | loss of hydrogen sulfide |
| C/C=C(\O)C(C)S.C=C | 281 ± 3 | 55 ± 3 | loss of ethylene |
| CC=C=C(C)S.CCO | 331 ± 3 | 117 ± 3 | loss of ethanol |

---

Reactions of CC12C(=O)N1CN=C2Cl

| product | barrier (kJ/mol) | reaction energy (kJ/mol) | kind |
|---|---|---|---|
| Cc1c(Cl)[nH]cnc1=O | 128 ± 3 | -180 ± 3 |  |
| CC1=NCN=C1Cl.[C-]#[O+] | 129 ± 3 | -103 ± 3 | retro-[2+1] cycloaddition |
| C=N/C(Cl)=C(/C)N=C=O | 131 ± 3 | -88 ± 3 |  |
| C=C1C(O)=NCN=C1Cl | 161 ± 3 | -113 ± 3 |  |

---

Reactions of CCC(=S)C(C=O)NC

| product | barrier (kJ/mol) | reaction energy (kJ/mol) | kind |
|---|---|---|---|
| CC[C@@]1(S)[C@H](C=O)N1C | 191 ± 3 | 52 ± 3 |  |
| C/C=C1/S[C@@H](O)[C@H]1NC | 206 ± 3 | 11 ± 3 |  |
| CC/C(S)=C(/C=O)NC | 213 ± 3 | -14 ± 3 | [1,3] hydrogen shift |
| C=N.CC/C(S)=C\C=O | 218 ± 3 | 65 ± 3 |  |
| CC=C=S.CN/C=C\O | 250 ± 3 | 136 ± 3 |  |
| C=N[C@@H](C=O)[C@@H](S)CC | 262 ± 3 | 0 ± 3 |  |

---

Reactions of C[C@@H]1N=C=C2N=CC[C@@H]21

| product | barrier (kJ/mol) | reaction energy (kJ/mol) | kind |
|---|---|---|---|
| C[C@H]1[C@H]2CC=N[C@]21C#N | 59 ± 9 | -251 ± 9 | [1,3] shift of a group |
| C/C=N\[C]C1=CCC=N1 | 82 ± 9 | -83 ± 9 | ring opening |
| C[C@@H]1N=CC2=NC=C[C@@H]21 | 324 ± 9 | -246 ± 9 | [1,5] hydrogen shift |